Computed reactant, transition state and product (electronic energies, gas phase; ±0.8 kcal/mol)

CS(=O)(=O)OCc1ccc(N)cc1 → C=S1(=O)OCC2C=CC(N)=CC2O1

Reactant (Å):
C -1.08 0.86 -1.03
O -1.13 2.06 -0.21
S 0.21 2.79 0.20
C 0.71 3.54 -1.31
O 1.20 1.84 0.57
O -0.21 3.81 1.10
C -0.62 -0.36 -0.30
C 0.44 -1.11 -0.79
C 0.87 -2.26 -0.13
C 0.24 -2.67 1.04
N 0.71 -3.77 1.76
C -0.83 -1.91 1.53
C -1.26 -0.78 0.86
H -0.45 1.05 -1.90
H -2.11 0.77 -1.37
H 0.93 2.77 -2.04
H -0.07 4.21 -1.66
H 1.62 4.10 -1.08
H 0.96 -0.78 -1.68
H 1.72 -2.81 -0.52
H 0.02 -4.20 2.35
H 1.20 -4.46 1.21
H -1.31 -2.22 2.45
H -2.07 -0.20 1.27

Transition state (Å), 90.6 kcal/mol above it:
C -1.41 1.06 -1.22
O -1.65 2.11 -0.28
S -0.40 2.65 0.62
C 0.88 2.80 -0.39
O -0.07 1.48 1.51
O -1.01 3.76 1.26
C -0.40 0.09 -0.63
C 0.03 -1.09 -1.41
C 0.59 -2.14 -0.80
C 0.65 -2.18 0.66
N 1.31 -3.23 1.21
C 0.00 -1.24 1.42
C -0.67 -0.16 0.80
H -1.02 1.48 -2.15
H -2.38 0.61 -1.39
H 0.53 0.73 -0.65
H 0.89 3.70 -0.99
H 1.81 2.50 0.08
H 0.01 -1.03 -2.49
H 1.01 -2.97 -1.35
H 1.26 -3.37 2.20
H 1.51 -4.04 0.65
H -0.11 -1.39 2.49
H -1.64 0.12 1.19

Product (Å), at 74.6 kcal/mol:
C -0.87 1.11 -1.52
O -1.52 1.92 -0.53
S -0.55 2.63 0.57
C 0.67 3.51 0.06
O 0.14 1.33 1.14
O -1.52 3.23 1.41
C -0.04 0.00 -0.84
C -0.25 -1.38 -1.37
C 0.05 -2.43 -0.59
C 0.53 -2.24 0.78
N 1.17 -3.33 1.36
C 0.39 -1.04 1.38
C -0.34 0.04 0.65
H -0.24 1.74 -2.15
H -1.68 0.70 -2.11
H 1.02 0.24 -0.93
H 0.48 4.57 -0.06
H 1.56 3.02 -0.28
H -0.57 -1.52 -2.39
H -0.03 -3.44 -0.97
H 1.26 -3.28 2.37
H 0.80 -4.23 1.08
H 0.67 -0.87 2.41
H -1.41 -0.01 0.84

Bond lengths, start to saddle to product (Å; atoms in order): C4–H16 1.09, 2.11, 3.44; O5–C13 3.60, 1.89, 1.46; C7–H16 3.90, 1.13, 1.10


N#CC1(N=C=S)COC1 → N#CSN=C=C1COC1 ([3,3] sigmatropic shift)

Reactant (Å):
N -2.43 1.24 -0.00
C -1.38 0.74 -0.00
C -0.06 0.11 -0.01
N -0.10 -1.21 0.54
C -0.95 -1.93 1.01
S -1.95 -2.96 1.63
C 0.71 0.21 -1.34
O 1.76 0.97 -0.73
C 1.09 0.99 0.54
H 0.20 0.77 -2.12
H 1.06 -0.75 -1.71
H 0.79 1.99 0.83
H 1.66 0.50 1.32

Transition state (Å), 45.5 kcal/mol above it:
N 1.15 -1.70 1.53
C 0.77 -0.69 1.01
C 0.20 0.25 0.24
N -0.88 -1.39 -1.12
C -0.48 -2.37 -0.58
S 0.28 -3.37 0.44
C 0.70 1.18 -0.83
O -0.42 2.06 -0.61
C -0.95 1.21 0.44
H 0.70 0.76 -1.83
H 1.66 1.67 -0.61
H -0.97 1.71 1.40
H -1.93 0.80 0.18

Product (Å), at 38.6 kcal/mol:
N 0.91 -1.89 1.21
C 0.58 -0.79 0.76
C 0.26 0.39 0.32
N -1.27 -2.26 -1.61
C -0.63 -2.75 -0.77
S 0.32 -3.35 0.49
C 0.82 1.37 -0.68
O -0.24 2.30 -0.37
C -0.83 1.40 0.59
H 0.78 1.04 -1.72
H 1.81 1.77 -0.45
H -0.85 1.82 1.59
H -1.83 1.08 0.29

Bond lengths, start to saddle to product (Å; atoms in order): C3–N4 1.43, 2.39, 3.61; N1–S6 4.53, 2.17, 1.73